Computed activation energies (gas phase, electronic energies; ±2 kJ/mol)

# CCN1CC(Cl)=C1S

| product | barrier (kJ/mol) | kind |
|---|---|---|
| C=C(Cl)/C(S)=N/CC | 120 | ring opening |
| CC[NH+]1CC(Cl)=C1[S-] | 162 | [1,3] hydrogen shift |
| CCN1CC(Cl)C1=S | 207 | [1,3] hydrogen shift |
| C=C.SC1=NCC1Cl | 209 | loss of ethylene |

# C[C@@H]1N[C@H](N)N1

| product | barrier (kJ/mol) | kind |
|---|---|---|
| CC=N.N=CN | 168 | retro-[2+2] cycloaddition |
| CC(N)NC=N | 219 |  |